Lowest calculated barriers found (gas phase, no zero-point energy; products apart; closed-shell steps only)

**CCCC(=N)P(C)C**
* C=C.C=C(N)P(C)C, barrier 61 ± 1 kcal/mol; ΔE = 28 ± 1 kcal/mol
* C.C=C.CP(C)C#N, barrier 92 ± 1 kcal/mol; ΔE = 25 ± 1 kcal/mol
* CCC.CP(C)C#N, barrier 97 ± 1 kcal/mol; ΔE = 1 ± 1 kcal/mol

---

**CS(=O)CC(=N)c1ccc(C(F)(F)F)cc1**
* C=C(N)c1ccc(C(F)(F)F)cc1.C=S=O, barrier 38 ± 1 kcal/mol; ΔE = 17 ± 1 kcal/mol
* [CH2-][S+]1CC(=N)C2(C=CC(C(F)(F)F)=CC2)O1, barrier 89 ± 1 kcal/mol; ΔE = 51 ± 1 kcal/mol
* [CH2-][S+](C)OC1C=C(C(F)(F)F)C=CC1=C=N, barrier 93 ± 1 kcal/mol; ΔE = 72 ± 1 kcal/mol

---

**CC(=O)CC(=N)C[Si](C)(C)C**
* C/C(O)=C/C(=N)C[Si](C)(C)C, barrier 66 ± 1 kcal/mol; ΔE = -4 ± 1 kcal/mol
* C=C(O)CC(=N)C[Si](C)(C)C, barrier 70 ± 1 kcal/mol; ΔE = 12 ± 1 kcal/mol
* CC(=O)/C=C(\N)C[Si](C)(C)C, barrier 73 ± 1 kcal/mol; ΔE = -9 ± 1 kcal/mol
* CC1(O)CC(C[Si](C)(C)C)=N1, barrier 76 ± 1 kcal/mol; ΔE = 15 ± 1 kcal/mol
* CC(=O)/C=C(/C)N[Si](C)(C)C, barrier 91 ± 1 kcal/mol; ΔE = -22 ± 1 kcal/mol

---

**CC(C)C(=N)Cc1ccc(C(F)(F)F)cc1**
* C=C1C=CC(C(F)(F)F)=CC1.CC(C)C#N, barrier 59 ± 1 kcal/mol; ΔE = 36 ± 1 kcal/mol
* CC(C)C1=NC2(C=CC(C(F)(F)F)=CC2)C1, barrier 104 ± 1 kcal/mol; ΔE = 38 ± 1 kcal/mol

---

**CC(=O)OCC(=N)CCl**
* C=C1OCC(N)(CCl)O1, barrier 50 ± 1 kcal/mol; ΔE = 15 ± 1 kcal/mol
* CC(=O)O/C=C(/N)CCl, barrier 66 ± 1 kcal/mol; ΔE = 3 ± 1 kcal/mol
* C=C=O.N=C(CO)CCl, barrier 77 ± 1 kcal/mol; ΔE = 37 ± 1 kcal/mol
* C[C@]1(O)OCC(=N)[C@@H]1Cl, barrier 80 ± 1 kcal/mol; ΔE = 8 ± 1 kcal/mol
* CC1OC/C(=C\Cl)NO1, barrier 95 ± 2 kcal/mol; ΔE = 56 ± 1 kcal/mol
* CC(=O)OCC#N.CCl, barrier 102 ± 1 kcal/mol; ΔE = 11 ± 1 kcal/mol
* COC(C)=O.N#CCCl, barrier 105 ± 1 kcal/mol; ΔE = 12 ± 1 kcal/mol

---

**N=C(CO)Cc1ccccc1**
* N=C1COC2(C=CC=CC2)C1, barrier 73 ± 1 kcal/mol; ΔE = 27 ± 1 kcal/mol
* Cc1ccccc1.N#CCO, barrier 101 ± 1 kcal/mol; ΔE = 14 ± 1 kcal/mol
* C=O.N=CCc1ccccc1, barrier 105 ± 1 kcal/mol; ΔE = 26 ± 1 kcal/mol